[1,2] shift of a group, calculated barrier and reaction energy (gas phase, no zero-point energy; closed-shell steps only)

barrier, reaction energy in kcal/mol
- O=C1BCCP1 → [O+]#C[BH-]1CCP1: 3.8 ± 0.4, -9.4 ± 0.4
- CNC(C)[SiH2]C=N → [CH]N[SiH2]C(C)NC: 32.8 ± 0.5, +23.4 ± 0.5
- C=C(C)SNOCC → C=C(C)S(=N)OCC: 41.4 ± 2.1, -10.4 ± 0.6
- CC(C)=C=C(N)SN1CCC1 → CC(C)=C=C(N)S1=NCCC1: 47.6 ± 2.2, +6.0 ± 0.8
- NC1OCN(N)CP1 → NC=[PH]1CN(N)CO1: 48.5 ± 0.6, +20.4 ± 0.6
- CS(=O)CC(C(=O)O)[N+](=O)[O-] → CS(=O)CC(ON=O)C(=O)O: 65.7 ± 0.8, +0.7 ± 0.8
- O=C(O)C(CBr)[N+](=O)[O-] → O=NOC(CBr)C(=O)O: 65.9 ± 0.6, -0.8 ± 0.6
- O=C(O)CC[N+](=O)[O-] → O=NOCCC(=O)O: 67.1 ± 0.6, +2.9 ± 0.6
- O=C(O)C(C[N+](=O)[O-])C(F)F → O=NOCC(C(=O)O)C(F)F: 68.7 ± 0.8, +2.8 ± 0.8
- CC(C(=O)O)[N+](=O)[O-] → CC(ON=O)C(=O)O: 69.9 ± 0.6, 0.0 ± 0.6